Computed barriers and reaction energies (gas phase, no zero-point energy; reactants and products apart; closed-shell steps only; machine-learned potential)

reactant: C[CH:1]1[CH2:2][O:3][N:4]1CO[SiH2]CO
product: C/[CH:1]=[N:4]/CO[SiH2]CO.[CH2:2]=[O:3]
bonds: broken C1–C2, O3–N4
reaction energy: -23.9 ± 0.7 kcal/mol
barrier: 40.5 ± 2.1 kcal/mol

reactant: C[C:1]#[C:2]C(O)O.NCC(=[O:3])[SH:4]
product: C/[C:1](=[CH:2]\C(O)O)[O:3]C(CN)=[S:4]
bonds: broken S4–H5; formed C1–O3, C2–H5
reaction energy: -24.1 ± 0.8 kcal/mol
barrier: 30.6 ± 0.8 kcal/mol

reactant: NC[C:3](S)=[O:4].OC(O)[C:2]#C[CH3:1]
product: NC[C:3](S)([C:2](=C=[CH2:1])C(O)O)[OH:4]
bonds: broken C1–H5; formed C2–C3, H5–O4
reaction energy: -8.8 ± 0.8 kcal/mol
barrier: 38.7 ± 0.8 kcal/mol

reactant: NC[C:3](S)=[O:4].OC(O)[C:2]#C[CH3:1]
product: NC[CH:3](S)[O:4][C:2](=C=[CH2:1])C(O)O
bonds: broken C1–H5; formed C2–O4, H5–C3
reaction energy: +4.0 ± 0.8 kcal/mol
barrier: 49.2 ± 0.8 kcal/mol

reactant: C[C:1]#[C:2]C(O)O.N[CH2:3][C:4](=O)S
product: C/[C:1](=[C:2](\C(O)O)[C:4](=O)S)[CH2:3]N
bonds: broken C3–C4; formed C1–C3, C2–C4
reaction energy: -37.5 ± 0.8 kcal/mol
barrier: 67.6 ± 0.8 kcal/mol

reactant: CCC/C(=C/C#[CH:1])[OH:2]
product: CCCC(C=C=[CH2:1])=[O:2]
bonds: broken O2–H3; formed C1–H3
reaction energy: -6.7 ± 0.3 kcal/mol
barrier: 38.1 ± 0.3 kcal/mol

reactant: CC[CH2:2]/C(O)=C/C#[CH:1]
product: CC/[CH:2]=C(/O)C=C=[CH2:1]
bonds: broken C2–H3; formed C1–H3
reaction energy: +4.6 ± 0.3 kcal/mol
barrier: 83.2 ± 0.3 kcal/mol

reactant: C#C/C=[C:1](\[OH:2])[CH2:3]CC
product: C#CC=[C:1]=[CH:3]CC.[OH2:2]
bonds: broken C1–O2, C3–H4; formed O2–H4
reaction energy: +34.9 ± 0.3 kcal/mol
barrier: 89.8 ± 0.3 kcal/mol